Computed reactions, easiest found (gas phase, electronic energies; products apart)

reactant: FC(F)(F)OC1C=COC1
product: FC(F)(F)OC1C=CCO1
barrier: 36.5 ± 0.7 kcal/mol
reaction energy: -1.9 ± 0.7 kcal/mol

reactant: FC(F)(F)OC1C=COC1
product: OC(F)(F)F.c1ccoc1
barrier: 37.0 ± 0.7 kcal/mol
reaction energy: -2.6 ± 0.7 kcal/mol

reactant: FC(F)(F)OC1C=COC1
product: O=C[C@H]1C[C@H]1OC(F)(F)F
barrier: 59.6 ± 0.7 kcal/mol
reaction energy: 9.7 ± 0.7 kcal/mol

reactant: FC(F)(F)OC1C=COC1
product: C/C(=C\C=O)OC(F)(F)F
barrier: 71.5 ± 0.7 kcal/mol
reaction energy: -1.9 ± 0.7 kcal/mol

reactant: C=N/C(N)=C/C
product: CC1CN=C1N
barrier: 32.1 ± 0.4 kcal/mol
reaction energy: -4.1 ± 0.4 kcal/mol

reactant: C=N/C(N)=C/C
product: C=[NH+]/C([NH-])=C/C
barrier: 53.7 ± 0.4 kcal/mol
reaction energy: 33.3 ± 2.0 kcal/mol

reactant: C=N/C(N)=C/C
product: C=CC(=N)N=C.[H][H]
barrier: 63.6 ± 0.4 kcal/mol
reaction energy: 31.6 ± 0.4 kcal/mol